Calculated relative energies of isomers, kcal/mol (gas phase, no zero-point energy; best shapes found; from a machine-learned potential)

CS(=O)(=O)CBCl < CS(=O)(O)=CBCl < C=S(=O)(O)CBCl
0.0, 22.1 ± 0.5, 46.1 ± 0.5

---

CS(=O)COP(=O)([O-])O < [CH2-][S+](O)COP(=O)([O-])O < C[S+](O)[CH-]OP(=O)([O-])O < O=S1COP([O-])(O)(O)C1 < CS1(O)COP(=O)([O-])O1
0.0, 22.4 ± 0.6, 26.5 ± 0.7, 43.3 ± 0.6, 46.5 ± 0.6

---

N#CCBO < C=C=NBO < N=C=CBO < OB1C[C]N1
0.0, 7.1 ± 0.4, 16.8 ± 0.3, 37.0 ± 0.4

---

C=CO[C@]1(C)CCPO[C@@H]1C < C=C[C@@]1(C)OCCPO[C@@H]1C < C/C(=C/CCC=O)C(C)OP < C/C(=C\CCC=O)C(C)OP < C=CO[C@](C)(C=C)[C@@H](C)OP
0.0, 3.2 ± 0.8, 6.9 ± 0.8, 7.6 ± 0.8, 24.8 ± 0.8

---

C=CC(=N)C(=C)C < C=C(C)C(=C)C=N < CC(C)=C1CC=N1 < CC(C)=C1C=CN1 < C=C(C)[C@]12C[C@H]1N2 < C=C(C)[C-]1CC=[NH+]1
0.0, 1.5 ± 0.5, 10.1 ± 0.5, 18.3 ± 0.5, 40.7 ± 0.5, 46.5 ± 0.5

---

CC1(O)ON=C(CC#N)O1 < CC(=O)OC(CC#N)N=O < C=C(O)OC(CC#N)N=O < C[C@]1(O)N=C=C[C@H](N=O)O1
0.0, 17.0 ± 0.7, 46.1 ± 0.7, 80.1 ± 0.7

---

C=C(C)N1COC1=C=CC < C/C1=N\COC#CC(C)C1 < C/C=C1\C[C-](C)[N+]2=C1OC2
0.0, 7.0 ± 0.8, 17.8 ± 0.7

---

C[C@H]1CC[C@@]2(CC=N2)S1 < C=CCC/C(S)=N/C=C < C=CCCC(=S)CC=N < C=CCC/C(S)=N\C=C < SC12C=CN1CCCC2 < C=CCCC1(S)CC=N1 < C=CCCC1([S-])CC=[NH+]1
0.0, 10.4 ± 0.6, 12.0 ± 0.6, 12.2 ± 0.6, 15.2 ± 0.6, 21.4 ± 0.6, 43.4 ± 0.6

---

CSC#C/N=S1/CN1 < C[S+]=C=C=NNC[S-] < CSC#CN1NCS1 < C=[NH+]N([S-])C#CSC
0.0, 2.8 ± 0.6, 4.2 ± 0.6, 13.5 ± 0.6

---

C/C=C/C(O)=C(C)C < CC(C)=C[C@H]1O[C@@H]1C < CC1C=C(C(C)C)O1 < CC(C)=C=CC(C)O
0.0, 14.3 ± 0.3, 14.5 ± 0.3, 15.9 ± 0.3